Easiest reactions found, calculated (gas phase, electronic energies; reactants and products apart; ±0.6 kcal/mol)

reaction, barrier, reaction energy (kcal/mol)
C=NCS(C)(=O)=O.CBC -> C=NC[SH](C)(=O)OB(C)C | 25.4 | +14.1
C=NCS(C)(=O)=O.CBC -> C=[N+](CS(=C)(=O)O)[BH-](C)C | 61.7 | +25.2
C=NCS(C)(=O)=O.CBC -> C[BH-](C)[N+]1=C[SH](C)(=O)OC1 | 91.6 | +36.0
C=NCS(C)(=O)=O.CBC -> C=NC[SH](C)(=O)OCBC | 103.4 | +68.6
CSC(N)C#CN -> C=S.NC=C=CN | 37.7 | +21.4
CSC(N)C#CN -> CSC(N)=C=CN | 40.0 | -8.7
CSC(N)C#CN -> CSC=C=C=N.N | 50.7 | +12.4
CSC(N)C#CN -> C#CN.CSC=N | 72.2 | +15.6
CSC(N)C#CN -> CSC(N)C=C=N | 77.3 | -13.4
CB(O)C(C)=O.S=C1C[C-]2[S+]3OC123 -> C=C(OSC1C[C-]2[S+]3OC213)B(C)O | 43.9 | +6.2